Loss of acetone, calculated (gas phase, no zero-point energy; products apart; closed-shell steps only)

reaction energy, barrier in eV
CC#CCC(C)(C)ON>>CC#CCN.CC(C)=O  -1.01 ± 0.03  2.86 ± 0.09
CC(=O)CC(N)S>>CC(C)=O.NC=S  0.34 ± 0.02  3.37 ± 0.09
C=CCCC(C)(C)O>>C=CCC.CC(C)=O  0.45 ± 0.01  3.81 ± 0.01
CC(=O)CC(N)CC(F)F>>CC(C)=O.N=CCC(F)F  0.87 ± 0.03  4.45 ± 0.03